Computed reactions and barriers (gas phase, no zero-point energy; products apart; closed-shell steps only)

O/C(=C/[CH3:1])[NH:2][OH:3]>>OC(C=[CH2:1])=[NH:2].[OH2:3]
broken C1-H4, N2-O3; formed O3-H4
energy change -1.58 ± 0.02 eV, activation energy 1.63 ± 0.09 eV

C/C=[C:1](/[OH:2])[NH:3]O>>CC=[C:1]=[N:3]O.[OH2:2]
broken C1-O2, N3-H4; formed O2-H4
energy change +0.84 ± 0.02 eV, activation energy 2.83 ± 0.02 eV


C[S:1]/C(F)=N\[OH:2]>>C[SH+:1]/C(F)=N\[O-:2]
broken O2-H3; formed S1-H3
energy change +2.23 ± 0.02 eV, activation energy 2.40 ± 0.02 eV

CS/C(F)=[N:1]\[OH:2]>>CS/C(F)=[NH+:1]\[O-:2]
broken O2-H3; formed N1-H3
energy change +0.70 ± 0.02 eV, activation energy 2.57 ± 0.02 eV

O/[N:4]=[C:3](/F)[S:2][CH3:1]>>O[N:4]1[S:2][C:3]1(F)[CH3:1]
broken C1-S2; formed C1-C3, S2-N4
energy change +0.63 ± 0.02 eV, activation energy 2.86 ± 0.09 eV

F/C(=N/[OH:3])[S:2][CH3:1]>>FC(N=[O:3])=[S:2].[CH4:1]
broken C1-S2, O3-H4; formed C1-H4
energy change +1.53 ± 0.09 eV, activation energy 3.18 ± 0.09 eV

CS/[C:1]([F:2])=[N:3]\[OH:4]>>CS/[C:1](=[N:3]\[F:2])[OH:4]
broken C1-F2, N3-O4; formed C1-O4, F2-N3
energy change +0.23 ± 0.02 eV, activation energy 3.51 ± 0.02 eV

O/N=[C:3](\[S:2][CH3:1])[F:4]>>ON=[C:3]=[S:2].[CH3:1][F:4]
broken C1-S2, C3-F4; formed C1-F4
energy change +1.03 ± 0.02 eV, activation energy 3.62 ± 0.02 eV


C[C@](F)(SO)[C:2](=C=[CH2:1])[C@@H:3](P)[CH3:4]>>CC(F)(SO)[C:2]#C[CH3:1].P[CH:3]=[CH2:4]
broken C2-C3, C4-H5; formed C1-H5
energy change +1.12 ± 0.03 eV, activation energy 2.58 ± 0.03 eV

C=[C:1]=[C:2]([C@H](C)P)[C@@](C)(F)S[OH:3]>>C=[C:1]1[C@H:2]([C@H](C)P)[C@@](C)(F)S[O:3]1
broken O3-H4; formed C1-O3, C2-H4
energy change -0.78 ± 0.03 eV, activation energy 2.80 ± 0.03 eV


C[C@@:2](N)(C=[CH2:1])[C@H:3](CF)[CH3:4]>>C/[C:2](N)=C\[CH3:1].FC[CH:3]=[CH2:4]
broken C2-C3, C4-H5; formed C1-H5
energy change +0.88 ± 0.03 eV, activation energy 2.54 ± 0.03 eV

C=[CH:1][C@](C)([C@@H](C)CF)[NH2:2]>>C=[C-:1][C@](C)([C@@H](C)CF)[NH3+:2]
broken C1-H3; formed N2-H3
energy change +2.83 ± 0.03 eV, activation energy 2.90 ± 0.03 eV

C=C[C@@:1](C)([NH2:2])[C@@H:3](C)CF>>C=C/[C:1](C)=[C:3](\C)CF.[NH3:2]
broken C1-N2, C3-H4; formed N2-H4
energy change +0.54 ± 0.03 eV, activation energy 3.24 ± 0.03 eV

C[C@@H](CF)[C@@](C)([CH:2]=[CH2:1])[NH2:3]>>C[C@@H](CF)[C@@]1(C)[C@H:2]([CH3:1])[NH:3]1
broken N3-H4; formed C1-H4, C2-N3
energy change +0.27 ± 0.03 eV, activation energy 3.40 ± 0.03 eV

C[C@H]([C@](C)(N)[CH:2]=[CH2:1])[CH2:3][F:4]>>C[C@@H]1[C@](C)(N)[C@H:2]([F:4])[CH2:1][CH2:3]1
broken C3-F4; formed C1-C3, C2-F4
energy change -0.89 ± 0.03 eV, activation energy 3.75 ± 0.03 eV

C[C@H]([C@](C)(N)[CH:2]=[CH2:1])[CH2:3]F>>C[C@@H]1[C@](C)(N)[C@@H:2]([CH3:1])[C@@H:3]1F
broken C3-H4; formed C1-H4, C2-C3
energy change -0.15 ± 0.03 eV, activation energy 4.29 ± 0.03 eV


N[C:1]1=C=[C:2](C=O)[CH2:3][NH:4]C1>>N[CH:1](C#[C:2]C=O)C[N:4]=[CH2:3]
broken C2-C3, N4-H5; formed C1-H5
energy change +0.36 ± 0.03 eV, activation energy 2.75 ± 0.03 eV

O=CC1=C=[C:2]([NH2:1])[CH2:3]NC1>>O=CC(=C=[C:2]=[NH:1])CN[CH3:3]
broken N1-H4, C2-C3; formed C3-H4
energy change +0.41 ± 0.03 eV, activation energy 3.22 ± 0.12 eV


CC/C(=C/[CH3:1])C(O)=[O:2]>>CCC(C=[CH2:1])=C(O)[OH:2]
broken C1-H3; formed O2-H3
energy change +1.02 ± 0.01 eV, activation energy 1.76 ± 0.02 eV

CC/[C:2](C(=O)[OH:3])=[CH:1]/C>>CC[C:2]1([CH2:1]C)C(=O)[O:3]1
broken O3-H4; formed C1-H4, C2-O3
energy change +1.01 ± 0.01 eV, activation energy 2.70 ± 0.01 eV

CC/C(=C/[CH3:1])[C:2](=O)[OH:3]>>CCC(C=[CH2:1])=[C:2]=O.[OH2:3]
broken C1-H4, C2-O3; formed O3-H4
energy change +1.56 ± 0.01 eV, activation energy 2.71 ± 0.02 eV

C/C=[C:1](/CC)[C:2](=O)[OH:3]>>C/C=[CH:1]/CC.O=[C:2]=[O:3]
broken C1-C2, O3-H4; formed C1-H4
energy change -0.17 ± 0.01 eV, activation energy 2.94 ± 0.02 eV

CC/[C:2](=C/[CH3:1])[C:3](O)=[O:4]>>CC[C@:2]1(C=[CH2:1])[C@H:3](O)[O:4]1
broken C1-H5; formed C2-O4, C3-H5
energy change +1.72 ± 0.01 eV, activation energy 3.87 ± 0.02 eV